Isomers, calculated energies in eV (gas phase, no zero-point energy; best shapes found; ±0.03 eV)

| isomer | energy |
|---|---|
| CCOC(CF)CC1=NC1 | 0.00 |
| CCO[C@H](CF)C[C@H]1C=N1 | 0.14 |
| CCOC(CF)CC1=CN1 | 1.43 |

| isomer | energy |
|---|---|
| CNC(C=S)C(C)(C)CS | 0.00 |
| CN[C@H]1[C@H](S)C[C@@]1(C)CS | 0.14 |
| CNCC(C)(CS)CC=S | 0.16 |